Reactions found by calculation (electronic energies, gas phase; relative to separate molecules; machine-learned potential, ±0.8 kcal/mol)

reactant: C1NC1[C:1]#[CH:2].COC(C=[CH2:4])=[CH2:3]
product: COC1=C[CH2:4][CH:2]=[C:1](C2CN2)[CH2:3]1
bonds: formed C1–C3, C2–C4
reaction energy: -59.7 kcal/mol
barrier: 25.6 kcal/mol

reactant: C#CC1C[NH:1]1.COC(C=[CH2:3])=[CH2:2]
product: C#CC1C[N:1]1[CH2:3]/C=C(/OC)[CH3:2]
bonds: broken N1–H4; formed N1–C3, H4–C2
reaction energy: -12.9 kcal/mol
barrier: 39.7 kcal/mol

reactant: C1NC1[C:1]#[CH:2].C=[CH:4]C(OC)=[CH2:3]
product: C=[C:4]=C(OC)[CH2:3][C:1](C1CN1)=[CH2:2]
bonds: broken C4–H5; formed C1–C3, C2–H5
reaction energy: -20.9 kcal/mol
barrier: 44.3 kcal/mol

reactant: C#CC1C[NH:1]1.COC(C=[CH2:3])=[CH2:2]
product: C#CC1C[N:1]1[CH2:2]/C(=C\[CH3:3])OC
bonds: broken N1–H4; formed N1–C2, H4–C3
reaction energy: -15.7 kcal/mol
barrier: 48.9 kcal/mol

reactant: C#CC1C[NH:1]1.C=C[C:3](OC)=[CH2:2]
product: C#C[C@H]1C[N:1]1[CH2:2][C@@H:3](C=C)OC
bonds: broken N1–H4; formed N1–C2, H4–C3
reaction energy: -11.4 kcal/mol
barrier: 85.8 kcal/mol